Calculated reactions, lowest barriers found (electronic energies, gas phase; products apart; closed-shell steps only; from a machine-learned potential)

From C#CC(C)(CC)CC[SiH3]

| product | reaction energy (kJ/mol) | barrier (kJ/mol) |
|---|---|---|
| C=C=C(C)CC.C=C[SiH3] | 95 ± 3 | 229 ± 3 |
| C=C.C=C=C(C)CC[SiH3] | 102 ± 3 | 253 ± 3 |
| C#C.C/C=C(\C)CC[SiH3] | 110 ± 3 | 420 ± 3 |
| C=C1CC1(CC)CC[SiH3] | 21 ± 3 | 427 ± 3 |

From CC/C(C)=C(\C)CNN

| product | reaction energy (kJ/mol) | barrier (kJ/mol) |
|---|---|---|
| CC[C@@H](C)[C@]1(C)CN1N | 34 ± 3 | 287 ± 3 |
| C.C=C(C)C(=C)CNN | 74 ± 3 | 332 ± 9 |
| C/C=C(/C)CC.C=NN | 56 ± 3 | 385 ± 9 |
| CC[C@@H](C)[C@]1(C)CNN1 | 22 ± 3 | 390 ± 3 |

From [BH3-]O/C=C/C=[O+]/c1ccccc1

| product | reaction energy (kJ/mol) | barrier (kJ/mol) |
|---|---|---|
| BO/C=C/COc1ccccc1 | -128 ± 4 | 229 ± 4 |

From CN(O)P(C)O

| product | reaction energy (kJ/mol) | barrier (kJ/mol) |
|---|---|---|
| C[NH+](O)P(C)[O-] | 19 ± 2 | 130 ± 2 |
| C.C/[N+]([O-])=P/O | 59 ± 2 | 239 ± 2 |
| CN1OP1C.O | 108 ± 2 | 241 ± 2 |
| C=NP(C)O.O | -101 ± 2 | 248 ± 2 |
| C=PN(C)O.O | 159 ± 2 | 289 ± 2 |

From CC(C)C(=O)CC(=O)Br

| product | reaction energy (kJ/mol) | barrier (kJ/mol) |
|---|---|---|
| Br.CC(C)C(=O)C=C=O | 88 ± 3 | 167 ± 3 |
| C=C(O)Br.CC(C)=C=O | 197 ± 3 | 269 ± 3 |
| CC(C)C(=O)/C=C(\O)Br | 17 ± 3 | 291 ± 3 |
| CC(C)=C(O)CC(=O)Br | 37 ± 3 | 301 ± 3 |
| CC(C)C(=O)C(Br)C=O | 50 ± 3 | 327 ± 3 |
| C[C@@H]1C[C@](O)(Br)CC1=O | -15 ± 3 | 345 ± 3 |
| C=CC.O=CCC(=O)Br | 133 ± 3 | 363 ± 3 |
| CCC.O=C=CC(=O)Br | 92 ± 3 | 373 ± 3 |

From C[C@@H]1CC=N[C@H]1C

| product | reaction energy (kJ/mol) | barrier (kJ/mol) |
|---|---|---|
| C[C-]1[NH+]=CCC1C | 156 ± 2 | 313 ± 2 |
| C[C@@H]1C[C]N[C@H]1C | 139 ± 2 | 326 ± 2 |
| [C-]#[N+]C(C)C(C)C | 64 ± 2 | 334 ± 2 |
| C.CC1C=CN=C1 | 85 ± 2 | 335 ± 2 |
| C/C=N\C=C/CC | 83 ± 2 | 387 ± 2 |

From B[C@@H]1CN(C)[C@@H](C)NS1

| product | reaction energy (kJ/mol) | barrier (kJ/mol) |
|---|---|---|
| CC1N(C)CC2[BH2-]S[NH+]21 | -19 ± 3 | 212 ± 9 |

From CC(N)/C(CCN)=C1/NO1

| product | reaction energy (kJ/mol) | barrier (kJ/mol) |
|---|---|---|
| C[C@@H](N)[C@@]1(CCN)NC1=O | -194 ± 3 | 60 ± 9 |
| C[C@@H](N)[C@]1(CCN)NC1=O | -208 ± 3 | 80 ± 9 |